Isomers by computed energy, eV (gas phase, electronic energies; best shapes found; ±0.03 eV)

isomer,energy
OC=C=NCCOO,0.00
C=C=[N+]([O-])CCOO,1.91
C#CN(O)CCOO,1.92

isomer,energy
C[Si](C)(C)CCCC=O,0.00
C[Si](C)(C)C1CCCO1,0.21
C=CCC(O)[Si](C)(C)C,0.59
[CH2-][Si](C)(C)[O+]1CCCC1,2.05

isomer,energy
CC1(C)CCN=CC1=N,0.00
CC1(C)CC=NC=C1N,0.03
C[C@@]12CCN=C[C@]1(N)C2,0.56

isomer,energy
CC(C)C(C=N)CC=N,0.00
CC(C)/C(=C\N)CC=N,0.03
CC(C)C(/C=C/N)=C\N,0.05
CC(C)/C(=C\C=N)CN,0.16